Lowest calculated barriers found (electronic energies, gas phase; relative to separate molecules; products apart, ions in contact; closed-shell steps only; from a machine-learned potential)

product, reaction energy, barrier (kcal/mol)

C=CC(O)N=C1SCS1
C=CC(O)N=C=S.C=S	20 ± 1	44 ± 1
C[C@H]1O[C@@H]1N=C1SCS1	8 ± 1	71 ± 1
O[C@H]1C[C@H]1N=C1SCS1	9 ± 1	78 ± 2


CC(=O)/C=C(\[O-])CC#N
C=C=N.CC(=O)C#C[O-]	51 ± 1	56 ± 1
CC(=O)C/C([O-])=C/C#N	2 ± 1	58 ± 1
C=C([O-])C(C#N)C(C)=O	17 ± 1	60 ± 1
CC(=O)C1N=[C-]CC1=O	58 ± 1	61 ± 1
C=C([O-])CC(=O)CC#N	19 ± 1	70 ± 1


O=C(Cl)c1cocn1
C#[N+]/C(=C\[O-])C(=O)Cl	43 ± 1	45 ± 1
[C-]#[N+]/C(=C\O)C(=O)Cl	28 ± 1	63 ± 1
O=C(Cl)C1[C]OC=N1	62 ± 1	76 ± 1
O=C(Cl)c1co[c-][nH+]1	29 ± 1	76 ± 1


C#C/C(O)=N/C.C=CN/C=C/O
CN1C(O)=C=CCC1N/C=C/O	-16 ± 1	24 ± 1
C#C[C@](O)(N=C)[C@@H](CO)NC=C	-21 ± 1	42 ± 1